Calculated reaction path (electronic energies, gas phase; from a machine-learned potential, ±0.6 kcal/mol)

FCC1=CCCC=C1 → FCC1=CC=CCC1 ([1,5] hydrogen shift)

Reactant (Å):
F 2.683 1.792 0.102
C 1.330 2.027 -0.133
C 0.534 0.763 0.010
C 0.826 -0.325 -0.721
C 0.078 -1.609 -0.503
C -1.371 -1.340 -0.112
C -1.450 -0.289 0.959
C -0.548 0.702 0.994
H 1.254 2.432 -1.142
H 1.003 2.780 0.581
H 1.654 -0.304 -1.418
H 0.576 -2.168 0.299
H 0.121 -2.235 -1.393
H -1.852 -2.261 0.213
H -1.926 -0.985 -0.988
H -2.270 -0.310 1.665
H -0.620 1.489 1.734

Transition state (Å), 42.7 kcal/mol above it:
F 2.581 1.762 0.019
C 1.212 1.975 -0.133
C 0.455 0.712 0.096
C 0.533 -0.338 -0.843
C 0.187 -1.712 -0.314
C -1.258 -1.370 -0.013
C -1.451 -0.389 0.979
C -0.487 0.606 1.119
H 1.062 2.339 -1.151
H 0.922 2.748 0.577
H 1.200 -0.225 -1.690
H 0.771 -2.023 0.556
H 0.256 -2.461 -1.098
H -2.039 -2.099 -0.192
H -0.923 -0.454 -1.106
H -2.396 -0.309 1.497
H -0.604 1.400 1.843

Product (Å), at -3.3 kcal/mol:
F 2.528 1.614 0.072
C 1.187 1.983 -0.031
C 0.312 0.783 0.062
C 0.455 -0.285 -0.989
C 0.036 -1.652 -0.454
C -1.257 -1.570 0.307
C -1.561 -0.462 1.000
C -0.653 0.683 0.988
H 1.077 2.480 -0.997
H 0.975 2.691 0.769
H 1.482 -0.322 -1.349
H 0.813 -2.025 0.224
H -0.038 -2.369 -1.270
H -1.908 -2.433 0.339
H -0.176 -0.012 -1.842
H -2.462 -0.410 1.593
H -0.787 1.468 1.722

Bond lengths, start to saddle to product (Å; atoms in order): C6–H15 1.10, 1.46, 2.87; C4–H15 2.84, 1.48, 1.10


C=C1C[C@]2(C)C[C@@H]2C1=O → C=C1CC(C)C(=C)C1=O

Reactant (Å):
C -2.396 1.534 -0.422
C -1.376 0.750 -0.082
C 0.066 1.116 0.151
C 0.827 -0.205 0.125
C 2.116 -0.302 0.888
C 0.624 -1.006 -1.110
C -0.188 -1.333 0.137
C -1.543 -0.729 0.134
O -2.596 -1.304 0.295
H -2.273 2.595 -0.591
H -3.383 1.104 -0.529
H 0.449 1.823 -0.585
H 0.174 1.572 1.138
H 2.537 -1.303 0.811
H 2.850 0.403 0.495
H 1.961 -0.076 1.943
H 1.381 -1.731 -1.369
H 0.102 -0.564 -1.949
H -0.025 -2.274 0.638

Transition state (Å), 70.1 kcal/mol above it:
C -2.710 1.248 0.487
C -1.511 0.721 0.240
C -0.148 1.307 0.508
C 0.811 0.209 0.158
C 2.284 0.311 0.142
C 0.614 -2.104 -1.064
C 0.115 -0.988 -0.345
C -1.359 -0.627 -0.390
O -2.239 -1.312 -0.848
H -2.824 2.218 0.949
H -3.599 0.694 0.220
H 0.024 2.174 -0.142
H -0.044 1.667 1.535
H 2.744 -0.624 0.476
H 2.650 0.478 -0.881
H 2.647 1.122 0.771
H -0.074 -2.899 -1.303
H 1.676 -2.269 -1.171
H 0.250 -1.251 0.776

Product (Å), at -3.9 kcal/mol:
C -2.717 1.155 0.537
C -1.528 0.640 0.224
C -0.151 1.188 0.477
C 0.769 -0.051 0.506
C 2.215 0.244 0.156
C 0.594 -2.013 -1.143
C 0.074 -1.027 -0.411
C -1.381 -0.685 -0.451
O -2.267 -1.350 -0.940
H -2.814 2.104 1.047
H -3.616 0.613 0.279
H 0.145 1.827 -0.361
H -0.085 1.781 1.388
H 2.830 -0.653 0.222
H 2.288 0.630 -0.861
H 2.633 0.986 0.835
H -0.058 -2.612 -1.763
H 1.651 -2.237 -1.141
H 0.726 -0.466 1.519

Changing bonds at start, saddle and product (Å; atoms numbered as listed): C4–C6 1.49, 2.62, 2.57; C7–H19 1.08, 1.16, 2.11; C4–H19 2.30, 1.68, 1.10


CCC(C)(CS)CNC → C=S.CCC(C)CNC

Reactant (Å):
C 0.411 -2.246 -1.606
C 0.691 -0.828 -1.128
C -0.365 -0.204 -0.198
C -0.679 -1.139 0.968
C -1.627 0.075 -1.026
S -3.064 0.759 -0.148
C 0.177 1.131 0.320
N 1.335 0.980 1.190
C 1.895 2.274 1.552
H -0.530 -2.326 -2.151
H 1.200 -2.577 -2.281
H 0.376 -2.949 -0.776
H 0.808 -0.169 -1.995
H 1.641 -0.805 -0.594
H 0.241 -1.496 1.433
H -1.237 -2.014 0.632
H -1.275 -0.631 1.726
H -1.398 0.820 -1.791
H -1.952 -0.826 -1.543
H -3.444 -0.371 0.457
H -0.636 1.683 0.811
H 0.494 1.729 -0.541
H 1.048 0.506 2.037
H 2.701 2.139 2.269
H 1.157 2.966 1.979
H 2.313 2.742 0.661

Transition state (Å), 78.4 kcal/mol above it:
C 0.394 -2.281 -1.557
C 0.664 -0.850 -1.114
C -0.315 -0.252 -0.126
C -0.796 -1.207 0.954
C -1.766 0.284 -1.369
S -3.389 0.644 -0.658
C 0.142 1.088 0.423
N 1.179 0.913 1.432
C 1.775 2.188 1.810
H -0.595 -2.398 -1.999
H 1.126 -2.581 -2.305
H 0.471 -2.978 -0.724
H 0.731 -0.190 -1.982
H 1.638 -0.800 -0.617
H 0.063 -1.549 1.531
H -1.293 -2.074 0.525
H -1.502 -0.718 1.628
H -1.217 1.145 -1.729
H -1.728 -0.585 -2.012
H -1.753 0.055 -0.216
H -0.731 1.646 0.795
H 0.576 1.672 -0.393
H 0.766 0.494 2.256
H 2.482 2.031 2.620
H 1.038 2.937 2.127
H 2.322 2.592 0.958

Product (Å), at 26.3 kcal/mol:
C 0.413 -2.328 -1.425
C 0.872 -1.026 -0.782
C -0.182 -0.384 0.117
C -0.550 -1.270 1.304
C -2.795 0.660 -2.445
S -4.157 0.941 -1.636
C 0.252 1.004 0.581
N 1.415 0.960 1.455
C 1.842 2.292 1.854
H -0.508 -2.181 -1.992
H 1.167 -2.715 -2.109
H 0.220 -3.099 -0.680
H 1.137 -0.313 -1.567
H 1.781 -1.190 -0.201
H 0.340 -1.551 1.871
H -1.033 -2.191 0.981
H -1.237 -0.755 1.976
H -2.034 1.425 -2.570
H -2.584 -0.305 -2.895
H -1.089 -0.235 -0.479
H -0.603 1.509 1.058
H 0.524 1.605 -0.293
H 1.181 0.432 2.285
H 2.658 2.215 2.569
H 1.039 2.893 2.301
H 2.211 2.828 0.979

Bond lengths, start to saddle to product (Å; atoms in order): C3–C5 1.53, 1.98, 3.81; S6–H20 1.34, 1.79, 3.48; C3–H20 3.15, 1.47, 1.10